Lowest calculated barriers found (electronic energies, gas phase; relative to separate molecules; closed-shell steps only; from a machine-learned potential)

C=C/C=C/c1ccco1.CCO
  CCOCC/C=C/c1ccco1   Ea = 55.8 ± 0.5 kcal/mol   reaction energy -10.7 ± 0.5 kcal/mol

C=C/C=C/CC=C.CCO
  C=CC[C@@H](/C=C\C)[C@H](C)O   Ea = 51.5 ± 2.0 kcal/mol   reaction energy -22.9 ± 0.4 kcal/mol
  C=CC/C=C/C(C)OCC   Ea = 54.6 ± 0.4 kcal/mol   reaction energy -13.9 ± 0.4 kcal/mol
  C=CC/C=C/CCOCC   Ea = 56.5 ± 0.5 kcal/mol   reaction energy -10.8 ± 0.4 kcal/mol
  C=CCCC(C=C)OCC   Ea = 58.2 ± 0.4 kcal/mol   reaction energy -13.9 ± 0.4 kcal/mol
  C=CCC/C=C\CCCO   Ea = 65.5 ± 0.4 kcal/mol   reaction energy -17.9 ± 0.4 kcal/mol
  C=CCC(CC=C)CCO   Ea = 91.1 ± 0.5 kcal/mol   reaction energy -17.4 ± 0.4 kcal/mol

C=C/C=C/c1ccc(C)cc1.C=[O+][O-]
  C=C[C@@H]1OOC[C@H]1c1ccc(C)cc1   Ea = -1.4 ± 0.6 kcal/mol   reaction energy -59.0 ± 0.6 kcal/mol
  C=C[C@@H]1COO[C@H]1c1ccc(C)cc1   Ea = 0.4 ± 0.6 kcal/mol   reaction energy -58.7 ± 0.6 kcal/mol
  Cc1ccc(/C=C/C2CCOO2)cc1   Ea = 0.9 ± 0.6 kcal/mol   reaction energy -61.6 ± 0.6 kcal/mol
  C=C/C=C/C1=C[C@@H]2COO[C@]2(C)C=C1   Ea = 6.5 ± 0.6 kcal/mol   reaction energy -35.0 ± 0.6 kcal/mol

C=C/C=C/[N+](=O)[O-].C=[O+][O-]
  C=C[C@@H]1OOC[C@H]1[N+](=O)[O-]   Ea = -0.9 ± 0.7 kcal/mol   reaction energy -60.1 ± 0.7 kcal/mol
  O=[N+]([O-])/C=C/C1COOC1   Ea = 0.0 ± 0.7 kcal/mol   reaction energy -60.0 ± 0.7 kcal/mol
  O=[O+]CC/C=C\C=[N+]([O-])[O-]   Ea = 6.7 ± 0.7 kcal/mol   reaction energy -11.4 ± 2.1 kcal/mol